Computed reactions and their energies (gas phase, electronic energies; reactants and products apart; closed-shell steps only)

N=C1C=C[SiH](O)C(CF)=C1O
* C=C1C(=O)C(=N)C=C[SiH]1O.F, reaction energy 64 ± 3 kJ/mol
* N=C1C[C@H]2[Si@@H](O)[C@@]2(CF)C1=O, reaction energy 103 ± 3 kJ/mol

* * *

FC1ON1C=C=CBr
* O=C(F)/N=C\C=C\Br, reaction energy -354 ± 2 kJ/mol
* FC1N=C/C(=C\Br)O1, reaction energy -326 ± 2 kJ/mol
* O=C(F)NC=C=CBr, reaction energy -320 ± 2 kJ/mol
* OC(F)N=C=C=CBr, reaction energy -184 ± 2 kJ/mol
* O=C/N=C\C(F)=C/Br, reaction energy -270 ± 2 kJ/mol
* O=C/N=C\C(F)=C\Br, reaction energy -277 ± 2 kJ/mol
* OC(F)/N=C/C#CBr, reaction energy -183 ± 2 kJ/mol

* * *

CB1CC(=O)C1.O=C1SSC1=S
* C=C1CB(C)OC2(O1)SSC2=S, reaction energy -193 ± 4 kJ/mol

* * *

C=C(F)C#CF.N#CC1=C(F)N1
* C=C(F)C1=C(F)C1(C#N)C(=N)F, reaction energy -384 ± 4 kJ/mol
* C=C(F)/C(=C\F)C1(C#N)N=C1F, reaction energy -376 ± 4 kJ/mol
* C[C@](F)(C#CF)[C@@]1(C#N)N=C1F, reaction energy -253 ± 4 kJ/mol
* N#C[C@]12N[C@@]1(F)CC(F)=C=C2F, reaction energy -359 ± 4 kJ/mol
* N#C[C@]12CC(F)=C=C(F)[C@@]1(F)N2, reaction energy -357 ± 4 kJ/mol
* C=C(F)/C(=C\F)C1(F)N=C1C#N, reaction energy -387 ± 4 kJ/mol

* * *

O=CO[C@H]1N[C@@H]1O
* N=CC(O)OC=O, reaction energy -81 ± 2 kJ/mol
* O=CO.OC1C=N1, reaction energy 87 ± 2 kJ/mol
* O=CNC(O)C=O, reaction energy -111 ± 2 kJ/mol
* NC(C=O)OC=O, reaction energy -93 ± 2 kJ/mol
* O=CNCOC=O, reaction energy -152 ± 2 kJ/mol
* O.O=COC1C=N1, reaction energy 90 ± 2 kJ/mol
* O[C@H]1N[C@@H]1O.[C-]#[O+], reaction energy 38 ± 2 kJ/mol

* * *

C=C(C)/N=C/Br
* CC1=NC(Br)C1, reaction energy 6 ± 2 kJ/mol
* BrCN=C1CC1, reaction energy 88 ± 2 kJ/mol

* * *

N[C@@]12CC[C@@H](CC1)C2
* CC1CCC(=N)CC1, reaction energy 0 ± 2 kJ/mol
* CCC1CCC(=N)C1, reaction energy 21 ± 2 kJ/mol

* * *

CC(N)NCN
* C=NC(C)N.N, reaction energy 46 ± 2 kJ/mol
* C/C=N\CN.N, reaction energy 53 ± 2 kJ/mol
* C/C=N/CN.N, reaction energy 46 ± 2 kJ/mol
* CC=N.NCN, reaction energy 62 ± 2 kJ/mol
* C=N.CC(N)N, reaction energy 74 ± 2 kJ/mol